Partners for CN=C=S: lowest calculated barriers found (electronic energies, gas phase; relative to separate molecules; closed-shell steps only; from a machine-learned potential)

formaldehyde oxide: C/N=C1\OOCS1, barrier -2.8 ± 0.5 kcal/mol, ΔE -46.2 ± 0.5 kcal/mol
methylenetrimethylphosphorane: CN1C(=S)CP1(C)(C)C, barrier 6.4 ± 0.6 kcal/mol, ΔE -30.1 ± 0.6 kcal/mol
hydroxylamine: C/N=C(\[S-])[NH2+]O, barrier 8.3 ± 0.4 kcal/mol, ΔE -1.1 ± 0.4 kcal/mol
hydroxyborane: CN1[BH2-][OH+]C1=S, barrier 13.0 ± 0.4 kcal/mol, ΔE 6.3 ± 0.4 kcal/mol
phosphoric acid: CNC(=S)OP(=O)(O)O, barrier 14.5 ± 0.6 kcal/mol, ΔE -13.3 ± 0.6 kcal/mol
hydrogen bromide: C/N=C(/S)Br, barrier 20.3 ± 0.4 kcal/mol, ΔE -0.4 ± 0.4 kcal/mol
methyl azide: Cn1nnn(C)c1=S, barrier 21.6 ± 0.6 kcal/mol, ΔE -33.3 ± 0.6 kcal/mol
N,N-dimethylvinylamine: C/N=C1\CC(N(C)C)S1, barrier 23.4 ± 0.7 kcal/mol, ΔE -9.3 ± 0.6 kcal/mol
hydrogen chloride: CNC(=S)Cl, barrier 24.9 ± 0.3 kcal/mol, ΔE -8.9 ± 0.4 kcal/mol
hydrazoic acid: C/N=c1\[nH]nns1, barrier 25.7 ± 0.5 kcal/mol, ΔE -9.5 ± 0.5 kcal/mol
nitric acid: CNC#SO[N+](=O)[O-], barrier 28.6 ± 0.6 kcal/mol, ΔE 24.6 ± 0.6 kcal/mol
phosphaethene: C=NC(=S)PC, barrier 28.7 ± 0.4 kcal/mol, ΔE -12.8 ± 0.4 kcal/mol
pyrrole: C/N=C1/S[C@@H]2C=C[C@H]1N2, barrier 29.7 ± 0.6 kcal/mol, ΔE 15.2 ± 0.6 kcal/mol
methanethiol: C/N=C(/S)SC, barrier 30.9 ± 0.4 kcal/mol, ΔE -4.3 ± 0.4 kcal/mol
hydrazine: C/N=C(/S)NN, barrier 32.1 ± 0.4 kcal/mol, ΔE -4.6 ± 0.4 kcal/mol
dimethylborane: CBS/C(C)=N/C, barrier 32.4 ± 0.5 kcal/mol, ΔE -21.2 ± 0.5 kcal/mol
hydrogen peroxide: CNC(=S)OO, barrier 35.4 ± 0.4 kcal/mol, ΔE -19.3 ± 0.4 kcal/mol
methyl hydroperoxide: CNC(=S)OOC, barrier 35.6 ± 0.5 kcal/mol, ΔE -17.8 ± 0.5 kcal/mol
silane: CN([SiH3])C=S, barrier 36.3 ± 0.4 kcal/mol, ΔE -31.0 ± 0.3 kcal/mol
ethanol: CCO/C(S)=N\C, barrier 36.5 ± 0.5 kcal/mol, ΔE -1.8 ± 0.5 kcal/mol
hydrogen fluoride: CNC(F)=S, barrier 37.1 ± 0.4 kcal/mol, ΔE -8.2 ± 0.3 kcal/mol
boron trifluoride: C/N=C(\F)SB(F)F, barrier 37.8 ± 0.6 kcal/mol, ΔE 27.1 ± 0.6 kcal/mol
aniline: CN1C(=S)[C@H]2C=C[C@]1(N)C=C2, barrier 38.0 ± 0.8 kcal/mol, ΔE 18.4 ± 0.8 kcal/mol
methyl vinyl ether: C=NC(=S)CCOC, barrier 40.1 ± 0.6 kcal/mol, ΔE -3.1 ± 0.6 kcal/mol
phenol: C/N=C(/S)Oc1ccccc1, barrier 41.1 ± 0.8 kcal/mol, ΔE 3.0 ± 0.8 kcal/mol
isoprene: C=NC(=S)CCC(=C)C, barrier 41.6 ± 0.6 kcal/mol, ΔE -5.1 ± 0.6 kcal/mol
pyridine: C/N=C1/S[C@@H]2C=C[C@H]1C=N2, barrier 42.3 ± 0.7 kcal/mol, ΔE 18.1 ± 0.7 kcal/mol
imidazole: CNC(=S)C1C=NC=N1, barrier 43.9 ± 0.6 kcal/mol, ΔE -3.0 ± 0.6 kcal/mol
phosphine: CN(P)C=S, barrier 56.7 ± 2.0 kcal/mol, ΔE -15.4 ± 0.3 kcal/mol
trimethylphosphine: C/N=C(/S)CP(C)C, barrier 75.4 ± 0.6 kcal/mol, ΔE -2.5 ± 0.6 kcal/mol